Reactions found by calculation (gas phase, electronic energies; products apart; machine-learned potential, ±0.5 kcal/mol)

reactant: C[CH:1](C(=[O:3])[OH:4])[OH:2]
product: C[CH:1]1C(=[O:4])[O:3]1.[OH2:2]
bonds: broken C1–O2, O4–H5; formed C1–O3, O2–H5
reaction energy: +40 kcal/mol
barrier: 49 kcal/mol

reactant: CC([C:1](O)=[O:2])[OH:3]
product: CC1[C:1](O)([OH:2])[O:3]1
bonds: broken O3–H4; formed C1–O3, O2–H4
reaction energy: +32 kcal/mol
barrier: 57 kcal/mol

reactant: C[CH:1]([OH:2])[C:3](=O)[OH:4]
product: C[CH:1]=[O:2].[O+]#[C-:3].[OH2:4]
bonds: broken C1–C3, O2–H5, C3–O4; formed O4–H5
reaction energy: +28 kcal/mol
barrier: 60 kcal/mol

reactant: C[CH:1](O)C(O)=[O:2]
product: C[C:1](O)=C(O)[OH:2]
bonds: broken C1–H3; formed O2–H3
reaction energy: +26 kcal/mol
barrier: 81 kcal/mol

reactant: C[CH:1](O)[C:2](=O)[OH:3]
product: C[CH2:1]O.O=[C:2]=[O:3]
bonds: broken C1–C2, O3–H4; formed C1–H4
reaction energy: -2 kcal/mol
barrier: 82 kcal/mol

reactant: C[CH:1](C(=O)O)[OH:2]
product: C[C:1](C(=O)O)=[O:2].[H:3][H:4]
bonds: broken C1–H3, O2–H4; formed H3–H4
reaction energy: +26 kcal/mol
barrier: 97 kcal/mol